Lowest calculated barriers found (electronic energies, gas phase; ±0.3 kcal/mol)

C=C(C)C=C=CCC
- CC/C=C1/C=C(C)C1: barrier 38.7 kcal/mol, ΔE -2.8 kcal/mol
- CC(C)=CC1=CC1C: barrier 65.7 kcal/mol, ΔE 16.7 kcal/mol
- CCC1=CC=C(C)C1: barrier 67.8 kcal/mol, ΔE -30.1 kcal/mol
- C=C(C)/C=C\C=C\C: barrier 70.2 kcal/mol, ΔE -12.2 kcal/mol
- C=C(C)/C=C/C=C/C: barrier 70.9 kcal/mol, ΔE -16.2 kcal/mol